Calculated reactions (electronic energies, gas phase; products apart; closed-shell steps only; machine-learned potential)

C[C:4]1(C)C(=[CH2:1])CCO[N:2]1[CH3:3]>>C[C:4](C)=C(CCO[N:2]=[CH2:3])[CH3:1]
broken N2–C4, C3–H5; formed C1–H5
barrier 211 ± 3 kJ/mol; ΔE = 22 ± 3 kJ/mol

C=C1CC[O:1][N:2]([CH3:3])C1(C)C>>C=C(CC[OH:1])C(C)(C)[N:2]=[CH2:3]
broken O1–N2, C3–H4; formed O1–H4
barrier 248 ± 9 kJ/mol; ΔE = -92 ± 3 kJ/mol

C=C1C(C)(C)N(C)[O:3][CH2:2][CH2:1]1>>C=C(C(C)(C)N(C)[OH:3])[CH:1]=[CH2:2]
broken C1–H4, C2–O3; formed O3–H4
barrier 336 ± 3 kJ/mol; ΔE = 54 ± 3 kJ/mol

C/C(=N/[CH2:1][SH:2])[NH:3]C(C)F>>C/C(N=[CH2:1])=[N:3]\C(C)F.[SH2:2]
broken C1–S2, N3–H4; formed S2–H4
barrier 124 ± 3 kJ/mol; ΔE = 87 ± 3 kJ/mol

C(=C1\[CH2:2][O:3][CH2:4][O:5]1)/[OH:1]>>C(C(=[CH2:2])[OH:5])=[O:1].[O:3]=[CH2:4]
broken O1–H6, C2–O3, C4–O5; formed O5–H6
barrier 184 ± 1 kJ/mol; ΔE = 28 ± 1 kJ/mol

C[C@H]1CCO[C@:1]([CH3:2])([F:3])C1>>CC1CCO[C:1](=[CH2:2])C1.[FH:3]
broken C1–F3, C2–H4; formed F3–H4
barrier 206 ± 3 kJ/mol; ΔE = 102 ± 3 kJ/mol

C[C@H]1CC[O:1][C@@:2](F)([CH3:3])C1>>CC(CC[OH:1])C[C:2](F)=[CH2:3]
broken O1–C2, C3–H4; formed O1–H4
barrier 331 ± 3 kJ/mol; ΔE = 110 ± 3 kJ/mol

C[C@H]1C[CH2:1][O:2][C@:3](C)([F:4])C1>>CC(C[CH2:1][F:4])C[C:3](C)=[O:2]
broken C1–O2, C3–F4; formed C1–F4
barrier 335 ± 3 kJ/mol; ΔE = 46 ± 3 kJ/mol

C[C@@H]1C[C@@](C)(F)[O:3][CH2:2][CH2:1]1>>C[C@H](C[C@@](C)(F)[OH:3])[CH:1]=[CH2:2]
broken C1–H4, C2–O3; formed O3–H4
barrier 347 ± 3 kJ/mol; ΔE = 53 ± 3 kJ/mol

C[C@H]1C[CH2:1][O:2][C@:3](C)(F)C1>>C[C@@H](C[CH:1]=[O:2])C[C@@H:3](C)F
broken C1–H4, O2–C3; formed C3–H4
barrier 431 ± 9 kJ/mol; ΔE = 58 ± 3 kJ/mol

C[C@]1(F)OCC[C@H:2]([CH3:1])[CH2:3]1>>CC1(F)OCC[CH2:2][CH2:1][CH2:3]1
broken C1–H4, C2–C3; formed C1–C3, C2–H4
barrier 585 ± 9 kJ/mol; ΔE = 22 ± 3 kJ/mol

CC#CC(Cl)(Cl)O[NH:1]C=[O:2]>>CC#CC(Cl)(Cl)O/[N:1]=C/[OH:2]
broken N1–H3; formed O2–H3
barrier 187 ± 3 kJ/mol; ΔE = 12 ± 3 kJ/mol

O=CNO[C:2](Cl)(C#C[CH3:1])[Cl:3]>>O=CNO[C:2](Cl)=C=C=[CH2:1].[ClH:3]
broken C1–H4, C2–Cl3; formed Cl3–H4
barrier 193 ± 3 kJ/mol; ΔE = 100 ± 3 kJ/mol

C[C:1]#C[C:2](Cl)(ON[CH:4]=[O:5])[Cl:3]>>C[C:1]1=C=[C:2](Cl)ON[CH:4]([Cl:3])[O:5]1
broken C2–Cl3; formed C1–O5, Cl3–C4
barrier 234 ± 3 kJ/mol; ΔE = 68 ± 3 kJ/mol

C[C:1]#C[C:2](Cl)(Cl)[O:3][NH:4]C=O>>C[CH:1]=C=[C:2](Cl)Cl.O=C[N:4]=[O:3]
broken C2–O3, N4–H5; formed C1–H5
barrier 236 ± 3 kJ/mol; ΔE = 145 ± 9 kJ/mol

C[C:1]#C[C:2](Cl)(Cl)[O:3][NH:4][CH:5]=O>>C[C:1](=C=[C:2](Cl)Cl)[CH:5]=O.[O:3]=[NH:4]
broken C2–O3, N4–C5; formed C1–C5
barrier 244 ± 3 kJ/mol; ΔE = 126 ± 3 kJ/mol

CC#CC(Cl)(Cl)[O:1][NH:2][CH:3]=O>>CC#CC(Cl)(Cl)[OH:1].O=[C:3]=[NH:2]
broken O1–N2, N2–H4, C3–H5; formed O1–H4, N2–H5
barrier 280 ± 3 kJ/mol; ΔE = -161 ± 3 kJ/mol

FC1C[C:1]23C1=[PH:3]2[O:2]3>>FC1C[C:1](=[O:2])C1=[PH:3]
broken C1–P3, O2–P3
barrier 82 ± 2 kJ/mol; ΔE = -124 ± 2 kJ/mol

F[CH:1]1C2=[PH:4]3O[C:3]23[CH2:2]1>>F/[CH:1]=C1/[C:3](=[CH2:2])O[PH:4]1
broken C1–C2, C3–P4
barrier 113 ± 2 kJ/mol; ΔE = -121 ± 2 kJ/mol

FC1CC23O[PH:1]2=[C:2]13>>F[C@H]1C[C@@]23O[P:1]2[C@H:2]13
broken P1–H3; formed C2–H3
barrier 153 ± 2 kJ/mol; ΔE = 36 ± 9 kJ/mol

CCC[CH2:1][CH:2](CO)[OH:3]>>CCC/[CH:1]=[CH:2]/CO.[OH2:3]
broken C1–H4, C2–O3; formed O3–H4
barrier 306 ± 1 kJ/mol; ΔE = 59 ± 1 kJ/mol

CCCC[CH:1]([OH:2])[CH2:3]O>>CCCC/[CH:1]=[CH:3]/O.[OH2:2]
broken C1–O2, C3–H4; formed O2–H4
barrier 322 ± 1 kJ/mol; ΔE = 47 ± 1 kJ/mol

CCCC[CH:1]([OH:2])[CH2:3]O>>CCCC[CH:1]=[O:2].O[CH3:3]
broken C1–C3, O2–H4; formed C3–H4
barrier 361 ± 1 kJ/mol; ΔE = 71 ± 1 kJ/mol

CCC[CH2:1][CH:2](CO)[OH:3]>>CCC[CH3:1].OC[CH:2]=[O:3]
broken C1–C2, O3–H4; formed C1–H4
barrier 372 ± 1 kJ/mol; ΔE = 58 ± 1 kJ/mol

CCCC[CH:1](O)[CH2:2][OH:3]>>CCCC[CH2:1]O.[CH2:2]=[O:3]
broken C1–C2, O3–H4; formed C1–H4
barrier 449 ± 1 kJ/mol; ΔE = 96 ± 1 kJ/mol

CC(P)C(C)(C)C([OH:1])=[S:2]>>CC(P)C(C)(C)C(=[O:1])[SH:2]
broken O1–H3; formed S2–H3
barrier 120 ± 3 kJ/mol; ΔE = -10 ± 3 kJ/mol

C[CH:1]([PH2:2])[C:3](C)(C)C(O)=[S:4]>>C[C:3](C)=C(O)[SH:4].C[CH:1]=[PH:2]
broken C1–C3, P2–H5; formed S4–H5
barrier 190 ± 3 kJ/mol; ΔE = 148 ± 3 kJ/mol

C[C:3](C)(C(O)=[S:4])[CH:2](P)[CH3:1]>>C[C:3](C)=C(O)[SH:4].P[CH:2]=[CH2:1]
broken C1–H5, C2–C3; formed S4–H5
barrier 230 ± 3 kJ/mol; ΔE = 159 ± 3 kJ/mol

CC(C(C)(C)C(=S)[OH:2])[PH2:1]>>CC1C(C)(C)C(=S)[O:2][PH:1]1.[H:3][H:4]
broken P1–H3, O2–H4; formed P1–O2, H3–H4
barrier 301 ± 3 kJ/mol; ΔE = 45 ± 3 kJ/mol

CC(C(C)(C)[C:2](=S)[OH:3])[PH2:1]>>CC1C(C)(C)[C:2](=S)[PH:1]1.[OH2:3]
broken P1–H4, C2–O3; formed P1–C2, O3–H4
barrier 328 ± 3 kJ/mol; ΔE = 72 ± 3 kJ/mol

CC(C)(C(=S)[OH:3])[CH:1](C)[PH2:2]>>CC(C)(C(=S)[O:3][PH2:2])[CH2:1]C
broken C1–P2, O3–H4; formed C1–H4, P2–O3
barrier 337 ± 3 kJ/mol; ΔE = -18 ± 3 kJ/mol